Isomers, calculated energies in kcal/mol (gas phase, no zero-point energy; best shapes found)

| isomer | energy |
|---|---|
| CC(C)c1ccco1 | 0.0 |
| C#CCC(=O)C(C)C | 30.7 ± 0.3 |
| C#C/C=C(\O)C(C)C | 32.5 ± 0.3 |
| C#CCC(O)=C(C)C | 40.4 ± 0.3 |
| CC(C)C1C=C=CO1 | 71.4 ± 0.3 |

| isomer | energy |
|---|---|
| CCC1=NNC=C(NC)C1 | 0.0 |
| CCC1=NNC/C(=N/C)C1 | 1.7 ± 0.7 |
| CC[C@H]1C/C(=N\C)[C@H]2NN12 | 18.5 ± 0.7 |
| CCC1=CC(NC)=C[NH2+][N-]1 | 29.1 ± 0.7 |

| isomer | energy |
|---|---|
| CN1CCC(O)C1=O | 0.0 |
| COC1=NCCC1O | 21.3 ± 0.6 |
| CO/C=N/CCC=O | 31.2 ± 0.6 |
| CC/N=C(\C=O)OC | 34.5 ± 0.6 |
| CO[C@]12NCC[C@H]1O2 | 43.7 ± 0.6 |
| CO[C@H]1N2CC[C@]12O | 64.8 ± 0.6 |

| isomer | energy |
|---|---|
| N=C(C=O)C(=S)Cl | 0.0 |
| O=CN=C=C(S)Cl | 13.9 ± 0.5 |
| OC(Cl)C1=NC1=S | 26.6 ± 0.5 |
| OC1N=C1C(=S)Cl | 26.8 ± 0.5 |
| OC=[N+]=C=C([S-])Cl | 32.3 ± 0.5 |
| N=C([C]O)C(=S)Cl | 50.2 ± 0.5 |

| isomer | energy |
|---|---|
| C/C=C/c1ccncc1 | 0.0 |
| C=CCc1ccncc1 | 4.6 ± 0.6 |
| c1cc(C2CC2)ccn1 | 8.9 ± 0.6 |
| C=C/C=C1/C=CN=CC1 | 28.7 ± 0.6 |
| C=C[C@H]1[C@H]2C=CN=C[C@@H]12 | 39.5 ± 0.6 |
| C1=N[C@H]2C=C3C[C@H](C2)[C@H]13 | 63.1 ± 0.6 |
| C1=CC2C=C(C1)CC=N2 | 66.4 ± 0.6 |

| isomer | energy |
|---|---|
| O=CCBr | 0.0 |
| O/C=C/Br | 9.4 ± 0.3 |
| BrC1CO1 | 22.6 ± 0.3 |